Computed activation energies (gas phase, no zero-point energy; relative to separate molecules; machine-learned potential)

CS/C(N)=C(/C)[CH:1](C)[Br:2] → CSC(=[NH2+])/C(C)=[CH:1]/C.[Br-:2] (dissociation): broken C1–Br2; barrier 0.90 ± 0.03 eV

CS/C([NH2:1])=[C:2](/C)C(C)Br → CSC(=[NH:1])[C@H:2](C)[C@H](C)Br ([1,3] hydrogen shift): broken N1–H3; formed C2–H3; barrier 2.56 ± 0.03 eV

CC(C)COC([CH3:1])=[O:2].[CH2:3]=[PH:4] → CC(C)COC(=[CH2:1])[O:2][PH:4][CH3:3] (addition): broken C1–H5; formed O2–P4, H5–C3; barrier 1.34 ± 0.03 eV

C=[PH:3].CC(C)CO[C:1](C)=[O:2] → C=[P:3][O:2][CH:1](C)OCC(C)C (addition): broken P3–H4; formed C1–H4, O2–P3; barrier 1.88 ± 0.03 eV

CC(C)COC(=O)[CH3:1].[CH2:2]=[PH:3] → CC(C)COC(=O)[CH2:1][PH:3][CH3:2] (addition): broken C1–H4; formed C1–P3, H4–C2; barrier 2.04 ± 0.09 eV

C=[PH:3].CC(C)C[O:2][C:1](C)=O → C=[P:3][O:2]CC(C)C.C[CH:1]=O (exchange): broken C1–O2, P3–H4; formed C1–H4, O2–P3; barrier 2.24 ± 0.04 eV

C=[PH:3].CC(C)C[O:2][C:1](C)=O → C=[P:3][C:1](C)=O.CC(C)C[OH:2] (exchange): broken C1–O2, P3–H4; formed C1–P3, O2–H4; barrier 2.79 ± 0.03 eV

O=[C:3]([CH2:2]c1oc(-c2ccco2)c[cH:1]1)[OH:4] → C1=C(c2ccco2)OC(=[CH2:2])[CH2:1]1.O=[C:3]=[O:4] (loss of carbon dioxide): broken C2–C3, O4–H5; formed C1–H5; barrier 1.91 ± 0.03 eV

O=C(O)[CH2:3][c:2]1oc(-c2ccco2)c[cH:1]1 → O=C(O)[C@H:3]1[C@@H:1]2C=C(c3ccco3)O[C@@H:2]21 (rearrangement): broken C3–H4; formed C1–C3, C2–H4; barrier 3.02 ± 0.02 eV

O=[C:2]([CH2:1]c1ccc(-c2ccco2)o1)[OH:3] → O=[C:2]=[O:3].c1coc(-c2ccc([CH3:1])o2)c1 (loss of carbon dioxide): broken C1–C2, O3–H4; formed C1–H4; barrier 3.27 ± 0.03 eV

C(=[CH2:3])[OH:4].CC(=O)OC[CH:1]=[CH2:2] → CC(=O)OC[CH2:1][CH2:2][CH2:3]C=[O:4] (addition): broken O4–H5; formed C1–H5, C2–C3; barrier 1.19 ± 0.02 eV

C=C[OH:3].CC(=O)OC[CH:1]=[CH2:2] → C=C[O:3][CH:1](COC(C)=O)[CH3:2] (addition): broken O3–H4; formed C1–O3, C2–H4; barrier 2.22 ± 0.02 eV

C(=[CH2:3])[OH:4].C=CCO[C:1](C)=[O:2] → C=CCO[CH:1](C)[O:2][CH2:3]C=[O:4] (addition): broken O4–H5; formed C1–H5, O2–C3; barrier 2.93 ± 0.02 eV

OCCC(=[O:3])[SH:4].P/C=N\C[CH:2]=[CH2:1] → OCCC([O:3][CH:2](C/N=C\P)[CH3:1])=[S:4] (addition): broken S4–H5; formed C1–H5, C2–O3; barrier 1.29 ± 0.04 eV

C=C[CH2:1]/N=[CH:2]\P.OCC[C:4](S)=[O:3] → C=C/[CH:1]=N/[C@@H:2](P)[C@@:4](S)(CCO)[OH:3] (addition): broken C1–H5; formed C2–C4, H5–O3; barrier 1.98 ± 0.04 eV

OC[CH2:4]C(S)=[O:3].P/C=N\C[CH:2]=[CH2:1] → OC/[CH:4]=C(/S)[O:3][CH2:1][CH2:2]C/N=C\P (addition): broken C4–H5; formed C1–O3, C2–H5; barrier 2.07 ± 0.04 eV

OCC[C:4](S)=[O:3].P/C=N\[CH2:2]C=[CH2:1] → OCC[CH:4](S)[O:3][CH2:1]/C=[CH:2]\N=C/P (addition): broken C2–H5; formed C1–O3, H5–C4; barrier 2.21 ± 0.04 eV

O=C(CCO)[SH:3].P/C=N\C[CH:2]=[CH2:1] → O=C(CCO)[S:3][CH2:1][CH2:2]C/N=C\P (addition): broken S3–H4; formed C1–S3, C2–H4; barrier 2.22 ± 0.04 eV

O=C(S)CC[OH:3].P/C=N\C[CH:2]=[CH2:1] → O=C(S)CC[O:3][CH2:1][CH2:2]C/N=C\P (addition): broken O3–H4; formed C1–O3, C2–H4; barrier 2.55 ± 0.04 eV

C[Si:1]1([SH:2])CC[CH2:3]1 → C[Si:1](CC[CH3:3])=[S:2] (rearrangement): broken Si1–C3, S2–H4; formed C3–H4; barrier 1.86 ± 0.02 eV

C1C[Si:2]([CH3:1])([SH:3])C1 → C1C[Si:2](=[S:3])C1.[CH4:1] (loss of methane): broken C1–Si2, S3–H4; formed C1–H4; barrier 2.36 ± 0.02 eV

C1C[Si:2]([CH3:1])([SH:3])C1 → C1C[Si:2](=[CH2:1])C1.[SH2:3] (loss of hydrogen sulfide): broken C1–H4, Si2–S3; formed S3–H4; barrier 3.43 ± 0.02 eV

S[Si:2]1([CH3:1])CC[CH2:3]1 → S[Si:2](CC[CH3:3])=[CH2:1] (rearrangement): broken C1–H4, Si2–C3; formed C3–H4; barrier 3.52 ± 0.02 eV

C[Si:1]1(S)[CH2:2]C[CH2:3]1 → C/[Si:1](S)=[CH:3]/C[CH3:2] (rearrangement): broken Si1–C2, C3–H4; formed C2–H4; barrier 4.04 ± 0.02 eV